Easiest reactions found, calculated (gas phase, electronic energies; reactants and products apart)

product, reaction energy, barrier (kcal/mol)

**C=CCC(=N)C(=C)S**
CC1CC(=N)C(=S)C1	-24 ± 1	37 ± 1
C=CCC(=N)C(C)=S	-5 ± 1	57 ± 1
C=C1SCCCC1=N	-19 ± 1	59 ± 1
N=C1C=CCCC1S	-25 ± 1	76 ± 1
C=C(S)C1=NC(C)C1	0 ± 1	86 ± 1
C=C(S)C1=NCCC1	-20 ± 1	88 ± 1

---

**C#CCC(=O)/C=C(\[O-])CC(C)C**
[CH-]=C1CC(=O)C1C(=O)CC(C)C	42 ± 1	44 ± 1
C#CCC(=O)C(C(=C)[O-])C(C)C	19 ± 1	99 ± 2
C#CCC(=O)C(C)C(=O)C[CH-]C	64 ± 1	106 ± 2

---

**NCO/C=C/C(O)CCO**
C=N.O=CCC(O)CCO	9 ± 1	44 ± 1
C=N.O/C=C/C(O)CCO	21 ± 1	50 ± 1
C=CO.NCOC/C=C/O	27 ± 1	67 ± 1
NCO/C=C/C=C/CO.O	15 ± 1	67 ± 1
NCOC[C@H]1OCC[C@@H]1O	-5 ± 1	70 ± 1
NCOC=C=CCCO.O	30 ± 1	78 ± 1

---

**C=C(C=O)OCC**
C=C.CC(=O)C=O	11 ± 1	50 ± 1
CCOC1=COC1	32 ± 1	62 ± 1
CCO[C]CC=O	46 ± 1	66 ± 1
C#CC=O.CCO	39 ± 1	79 ± 1
O/C=C1\CCCO1	-3 ± 1	92 ± 1

---

**C=C(CN)C1=CCSCS1**
C=CC(=S)C(=C)CN.C=S	41 ± 1	39 ± 1
C=C=C1CCSCS1.C=N	38 ± 1	62 ± 1
C=CC(SC=S)C(=C)CN	15 ± 1	67 ± 1

---

**OC/C=C\NO.SC1=C2C=C[C]N2S1**
OC[C@H](/C=N/O)[C@H]1C[C]N2SC(S)=C12	-40 ± 1	15 ± 1
OC[C@H](/C=N\O)[C@H]1C[C]N2SC(S)=C12	-32 ± 1	31 ± 1